[R]C#C with ethanol (addition): computed barriers against R (gas phase, electronic energies; relative to separate molecules; lowest routes found)

R = chloromethyl: C#CCCl.CCO → C=C(CCl)OCC

barrier, reaction energy (kJ/mol)
dimethylamino: 161 ± 3, -170 ± 2
carboxy: 166 ± 1, -161 ± 1
formyl: 166 ± 1, -164 ± 1
chloro: 169 ± 2, -174 ± 2
chloromethyl: 186 ± 2, -157 ± 2
propargyl: 193 ± 1, -154 ± 1
ethyl: 201 ± 1, -146 ± 1